Easiest reactions found, calculated (gas phase, electronic energies; products apart; closed-shell steps only)

BO/C=C(/CC)CSC
1. BOCC(=C)CC.C=S; activation energy 46.3 ± 0.6 kcal/mol, ΔE 29.1 ± 0.6 kcal/mol
2. [BH3-]O/C=C(\C=[S+]/C)CC; activation energy 51.0 ± 0.7 kcal/mol, ΔE 36.8 ± 0.6 kcal/mol  ([1,5] hydrogen shift)
3. B=O.C=C(CC)CSC; activation energy 73.4 ± 0.6 kcal/mol, ΔE -7.2 ± 0.6 kcal/mol

C#CCCOCOC
1. C=C=CCOCOC; activation energy 74.5 ± 0.3 kcal/mol, ΔE -2.2 ± 0.3 kcal/mol  ([1,3] shift of a group)
2. C#CCC=O.COC; activation energy 75.0 ± 0.3 kcal/mol, ΔE 11.0 ± 0.3 kcal/mol
3. C#CCCOC.C=O; activation energy 77.9 ± 0.3 kcal/mol, ΔE 14.3 ± 0.3 kcal/mol  (loss of formaldehyde)
4. C#CCC.COC=O; activation energy 105.7 ± 2.0 kcal/mol, ΔE -14.5 ± 0.3 kcal/mol